Isomers by computed energy, kJ/mol (electronic energies, gas phase; best shapes found; from a machine-learned potential, ±3 kJ/mol)

| isomer | energy |
|---|---|
| C=C1N(C)C=NCC1(O)Cl | 0 |
| C=NCC/C(=N\C)C(=O)Cl | 51 |
| C=NCN(C)C(=C)C(=O)Cl | 79 |
| C=NC(Cl)N(C)C(=C)C=O | 93 |
| C=NCN(C)C1=C(Cl)OC1 | 234 |

| isomer | energy |
|---|---|
| CSC1CCC=C(C=O)O1 | 0 |
| CS/C=C/CCC(=O)C=O | 36 |
| CS/C=C/C/C=C(\O)C=O | 39 |
| CSC1CC=C/C(=C\O)O1 | 51 |
| CO/C(C=O)=C\CCC=S | 107 |

| isomer | energy |
|---|---|
| CCO/C(=N/C)C(N)=O | 0 |
| CCO/C(=N/C)C(=N)O | 57 |
| C=N[C@@]1(OCC)O[C@@H]1N | 168 |

| isomer | energy |
|---|---|
| C=NOC(=O)/C=C(/C)O | 0 |
| C=NOC(=O)CC(C)=O | 16 |
| C=NOC(=O)/C=C(\C)O | 36 |
| C=C1CC(=O)ONCO1 | 64 |
| C=NO/C(O)=C\C(C)=O | 79 |
| C=NOC1(O)CC(=C)O1 | 137 |